Computed reactant, transition state and product (gas phase, electronic energies; ±2 kJ/mol)

CC1=C(Br)C(F)O1 → CC(=O)/C(Br)=C/F (ring opening)

Reactant (Å):
C -1.61 -0.44 -0.53
C -0.29 -0.09 -0.00
C 1.01 -0.18 -0.30
Br 2.04 -0.87 -1.67
C 1.29 0.67 0.91
F 1.99 0.13 1.92
O -0.14 0.64 1.18
H -2.16 -1.03 0.20
H -1.50 -1.02 -1.45
H -2.18 0.46 -0.74
H 1.62 1.69 0.75

Transition state (Å), 96 kJ/mol above it:
C 1.56 0.49 0.63
C 0.16 0.36 0.14
C -0.42 -0.52 -0.74
Br 0.26 -1.72 -2.00
C -1.76 -0.35 -0.33
F -2.73 -0.28 -1.22
O -0.82 1.07 0.61
H 1.74 -0.23 1.43
H 2.25 0.28 -0.18
H 1.73 1.49 1.01
H -2.14 -0.61 0.65

Product (Å), at -86 kJ/mol:
C 1.63 0.40 0.49
C 0.14 0.50 0.45
C -0.62 -0.42 -0.46
Br 0.29 -1.61 -1.59
C -1.95 -0.38 -0.46
F -2.68 -1.16 -1.23
O -0.48 1.30 1.13
H 1.94 -0.62 0.74
H 2.05 0.62 -0.49
H 2.01 1.09 1.23
H -2.51 0.29 0.17

Bond lengths, start to saddle to product (Å; atoms in order): C5–O7 1.45, 1.96, 2.74


C[C@@H]1O[C@H]1N(C)SC[SiH3] → CCC1O[SiH2]CSN1C

Reactant (Å):
C 1.50 -2.70 0.96
C 0.80 -1.40 0.76
O -0.46 -1.45 0.05
C 0.63 -0.78 -0.56
N 0.49 0.64 -0.65
C 1.79 1.30 -0.77
S -0.65 1.12 -1.82
C -1.90 1.91 -0.79
Si -2.62 0.85 0.59
H 1.00 -3.30 1.71
H 2.53 -2.53 1.29
H 1.52 -3.27 0.03
H 0.77 -0.71 1.60
H 1.02 -1.29 -1.44
H 2.31 1.04 -1.69
H 1.64 2.37 -0.75
H 2.41 1.01 0.08
H -2.71 2.15 -1.49
H -1.52 2.86 -0.40
H -3.16 -0.40 0.04
H -3.73 1.64 1.17
H -1.64 0.59 1.66

Transition state (Å), 235 kJ/mol above it:
C 0.84 -2.26 1.37
C 0.71 -0.87 0.91
O -0.77 -0.99 -0.53
C 0.55 -0.54 -0.51
N 0.67 0.89 -0.75
C 2.05 1.28 -1.01
S -0.43 1.43 -1.97
C -1.87 1.55 -0.90
Si -2.05 0.11 0.35
H 0.19 -2.45 2.22
H 1.87 -2.37 1.74
H 0.64 -2.97 0.58
H 0.85 -0.07 1.62
H 1.17 -1.15 -1.18
H 2.44 0.84 -1.94
H 2.10 2.36 -1.08
H 2.68 0.95 -0.18
H -2.74 1.53 -1.56
H -1.86 2.50 -0.38
H -3.00 -0.96 -0.02
H -2.98 0.88 1.28
H -1.05 -0.02 1.52

Product (Å), at -251 kJ/mol:
C 0.97 -2.42 1.18
C 1.04 -0.90 1.01
O -0.91 -0.97 -0.38
C 0.40 -0.46 -0.30
N 0.31 0.99 -0.40
C 1.52 1.74 -0.05
S -0.29 1.48 -1.95
C -2.05 1.37 -1.58
Si -2.20 0.04 -0.25
H 1.47 -2.72 2.10
H 1.47 -2.92 0.35
H -0.06 -2.75 1.21
H 2.08 -0.58 1.02
H 0.96 -0.88 -1.15
H 2.40 1.43 -0.63
H 1.33 2.79 -0.23
H 1.74 1.60 1.01
H -2.55 1.05 -2.49
H -2.45 2.34 -1.27
H -3.37 -0.81 -0.51
H -2.34 0.65 1.08
H 0.53 -0.40 1.83

Bond lengths, start to saddle to product (Å; atoms in order): C2–O3 1.44, 2.07, 2.40; Si9–H22 1.47, 1.55, 3.46; C2–H22 3.28, 2.05, 1.09; O3–Si9 3.21, 1.91, 1.64